Calculated reactions, lowest barriers found (electronic energies, gas phase; reactants and products apart; closed-shell steps only)

Start: CS/C=N/C(C)=O
1. CC(=O)N(C)C=S; barrier 253 ± 2 kJ/mol, reaction energy -30 ± 2 kJ/mol
2. C=C([O-])/[NH+]=C/SC; barrier 266 ± 2 kJ/mol, reaction energy +140 ± 2 kJ/mol
3. C=C(O)/N=C/SC; barrier 297 ± 2 kJ/mol, reaction energy +64 ± 2 kJ/mol

---

Start: C=C1CCC(F)O1
1. C=C1CC=CO1.F; barrier 245 ± 2 kJ/mol, reaction energy +86 ± 2 kJ/mol
2. CC1=[O+][C-](F)CC1; barrier 363 ± 2 kJ/mol, reaction energy +223 ± 9 kJ/mol
3. C=C(O)C/C=C/F; barrier 368 ± 2 kJ/mol, reaction energy +82 ± 2 kJ/mol
4. C=CF.O=C1CC1; barrier 369 ± 2 kJ/mol, reaction energy +243 ± 2 kJ/mol
5. C#CCCC(O)F; barrier 371 ± 2 kJ/mol, reaction energy +108 ± 2 kJ/mol
6. C=C1CC(F)CO1; barrier 378 ± 2 kJ/mol, reaction energy +37 ± 2 kJ/mol
7. C=CCCC(=O)F; barrier 422 ± 2 kJ/mol, reaction energy -25 ± 2 kJ/mol

---

Start: CC(=O)/C=N/C(=O)CCCl
1. C=CCl.CC(=O)CN=C=O; barrier 219 ± 3 kJ/mol, reaction energy +54 ± 3 kJ/mol
2. O=C1CC1/N=C(\O)CCCl; barrier 252 ± 3 kJ/mol, reaction energy +133 ± 3 kJ/mol
3. C=CC(=O)/N=C/C(C)=O.Cl; barrier 254 ± 3 kJ/mol, reaction energy +74 ± 3 kJ/mol
4. CC(=O)/C=[NH+]/C([O-])=C/CCl; barrier 255 ± 3 kJ/mol, reaction energy +104 ± 3 kJ/mol
5. CC(O)=C=NC(=O)CCCl; barrier 285 ± 3 kJ/mol, reaction energy +107 ± 3 kJ/mol
6. CC(=O)C#N.O=CCCCl; barrier 319 ± 3 kJ/mol, reaction energy +77 ± 3 kJ/mol

---

Start: C#CCc1cccc(C(=O)O)c1
1. O=C(O)C1=CC2=CC=CC2C=C1; barrier 286 ± 2 kJ/mol, reaction energy -17 ± 2 kJ/mol
2. C#C[C@H]1[C@@H]2C=C(C(=O)O)C=C[C@H]12; barrier 319 ± 9 kJ/mol, reaction energy +142 ± 2 kJ/mol

---

Start: C[Si](C)(C)c1ccc(CO)cc1
1. C[Si](C)(C)C1=CCC2(C=C1)CO2; barrier 335 ± 4 kJ/mol, reaction energy +174 ± 4 kJ/mol
2. C=O.C[Si](C)(C)c1ccccc1; barrier 378 ± 4 kJ/mol, reaction energy +82 ± 4 kJ/mol
3. C[Si]1(C)C[C@@]12C=C[C@@H](CO)C=C2; barrier 387 ± 4 kJ/mol, reaction energy +212 ± 4 kJ/mol

---

Start: CCC(N)(O)C(=C=O)OC
1. CCC(=O)C(=C=O)OC.N; barrier 163 ± 3 kJ/mol, reaction energy +12 ± 3 kJ/mol
2. CCC(N)=O.COC#CO; barrier 170 ± 3 kJ/mol, reaction energy +134 ± 3 kJ/mol
3. CCC(N)=O.COC=C=O; barrier 188 ± 3 kJ/mol, reaction energy +11 ± 3 kJ/mol
4. CCC(=N)C(=C=O)OC.O; barrier 222 ± 3 kJ/mol, reaction energy +37 ± 3 kJ/mol
5. CCC(=O)/C(OC)=C(\N)O; barrier 257 ± 3 kJ/mol, reaction energy -93 ± 3 kJ/mol
6. C=O.CCC(N)(O)C#CO; barrier 304 ± 3 kJ/mol, reaction energy +146 ± 3 kJ/mol

---

Start: C/C=N\C(=O)C[N+](=O)[O-]
1. C=[N+]([O-])OC(C)N=C=O; barrier 140 ± 3 kJ/mol, reaction energy +20 ± 3 kJ/mol
2. C=[N+]([O-])OC(=O)/N=C\C; barrier 239 ± 3 kJ/mol, reaction energy +55 ± 3 kJ/mol

---

Start: Brc1ccccc1.c1c[nH]cn1
1. BrC1=C[C@H]2C=C[C@@H]1[C@H]1NC=N[C@@H]21; barrier 180 ± 4 kJ/mol, reaction energy +72 ± 4 kJ/mol
2. BrC1=C[C@H]2C=C[C@@H]1[C@H]1N=CN[C@@H]21; barrier 186 ± 4 kJ/mol, reaction energy +77 ± 4 kJ/mol
3. Br[C@@]12C=C[C@@H](C=C1)[C@H]1NC=N[C@H]12; barrier 187 ± 4 kJ/mol, reaction energy +81 ± 4 kJ/mol
4. BrC1=CC=C[C@H]2[C@@H]1[C@H]1N=C[C@@H]2N1; barrier 193 ± 4 kJ/mol, reaction energy +110 ± 4 kJ/mol
5. Br[C@]12C=CC=C[C@H]1[C@H]1N=C[C@@H]2N1; barrier 195 ± 4 kJ/mol, reaction energy +111 ± 4 kJ/mol
6. BrC1=CCC=CC1c1cnc[nH]1; barrier 247 ± 4 kJ/mol, reaction energy +33 ± 4 kJ/mol